Calculated start, saddle point and product (gas phase, no zero-point energy; ±0.6 kcal/mol)

C1=C2PCNCC2O1 → O=CC1=CCNCP1 (ring opening)

Start (Å)
C -1.64 -1.10 -0.67
C -1.28 0.15 -0.29
P -0.60 1.55 -1.14
C 1.22 1.02 -0.81
N 1.44 -0.25 -0.15
C 0.74 -0.41 1.11
C -0.77 -0.50 0.98
O -1.26 -1.80 0.46
H -2.07 -1.60 -1.52
H -0.70 2.47 -0.06
H 1.69 1.81 -0.22
H 1.72 0.99 -1.78
H 1.20 -1.02 -0.78
H 1.12 -1.29 1.63
H 0.97 0.46 1.73
H -1.30 -0.28 1.91

Saddle point (Å), 20.4 kcal/mol above the start
C -1.85 -1.12 -0.67
C -1.21 0.05 -0.30
P -0.52 1.44 -1.18
C 1.31 1.02 -0.82
N 1.58 -0.17 -0.03
C 0.80 -0.27 1.19
C -0.66 -0.43 0.94
O -1.48 -2.07 0.14
H -2.60 -1.31 -1.43
H -0.65 2.40 -0.14
H 1.75 1.88 -0.32
H 1.81 0.90 -1.77
H 1.39 -0.99 -0.59
H 1.16 -1.10 1.80
H 0.95 0.64 1.79
H -1.32 -0.66 1.77

Product (Å), -24.1 kcal/mol from the start
C -2.25 -1.03 -0.68
C -1.07 -0.28 -0.19
P -0.50 1.19 -1.11
C 1.36 0.98 -0.85
N 1.81 0.09 0.20
C 0.87 -0.04 1.33
C -0.40 -0.70 0.89
O -2.73 -1.98 -0.11
H -2.68 -0.67 -1.63
H -0.67 2.10 -0.04
H 1.73 1.99 -0.67
H 1.79 0.65 -1.79
H 1.94 -0.84 -0.19
H 1.36 -0.61 2.12
H 0.67 0.96 1.71
H -0.75 -1.60 1.40

Changing bonds at start, saddle and product (Å; atoms numbered as listed): C7-O8 1.48, 2.00, 2.84